Lowest calculated barriers found (gas phase, no zero-point energy; products apart; closed-shell steps only; machine-learned potential)

Reactions of O=CCCC(=O)C(F)F

| product | barrier (kcal/mol) | reaction energy (kcal/mol) | kind |
|---|---|---|---|
| OC1(C(F)F)CC=CO1 | 45 ± 1 | 1 ± 1 |  |
| OC1CC=C(C(F)F)O1 | 45 ± 1 | 3 ± 1 |  |
| OC1CCC(=C(F)F)O1 | 55 ± 1 | 11 ± 1 |  |
| O=C1CCC(C(F)F)O1 | 59 ± 1 | -21 ± 1 |  |
| O=C(C/C=C/O)C(F)F | 71 ± 1 | 10 ± 1 | [1,3] hydrogen shift |
| O=CC/C=C(/O)C(F)F | 72 ± 1 | 11 ± 1 | [1,3] hydrogen shift |
| O=C(C/C=C\O)C(F)F | 77 ± 1 | 8 ± 1 | [1,3] hydrogen shift |
| O=CC/C=C(\O)C(F)F | 78 ± 1 | 8 ± 1 | [1,3] hydrogen shift |
| O=CCCC(O)=C(F)F | 79 ± 1 | 16 ± 1 | [1,3] hydrogen shift |
| O=C(F)CCC(=O)CF | 91 ± 1 | -16 ± 1 |  |
| O=C1CCC(O)C1(F)F | 93 ± 1 | -8 ± 1 |  |

* * *

Reactions of O=C(F)CCC(=O)Cc1ccccc1

| product | barrier (kcal/mol) | reaction energy (kcal/mol) | kind |
|---|---|---|---|
| O=C(F)C[C@@H]1C(=O)CC2=CCC=C[C@H]21 | 92 ± 1 | 18 ± 1 |  |

* * *

Reactions of N#Cc1ccc(C(=O)CCC(=O)C(N)=O)cc1

| product | barrier (kcal/mol) | reaction energy (kcal/mol) | kind |
|---|---|---|---|
| N#Cc1ccc(C(=O)CCC(=O)C(=N)O)cc1 | 51 ± 1 | 13 ± 1 | [1,3] hydrogen shift |
| N#Cc1ccc(/C(O)=C/CC(=O)C(N)=O)cc1 | 75 ± 1 | 10 ± 1 | [1,3] hydrogen shift |
| N#CC1=C[C@@H]2C(=CC1)C(=O)C[C@H]2C(=O)C(N)=O | 93 ± 1 | 18 ± 1 |  |

* * *

Reactions of C#CC(=O)CCC(=O)S(C)(=O)=O

| product | barrier (kcal/mol) | reaction energy (kcal/mol) | kind |
|---|---|---|---|
| C#CC1=CCC(=O)O1.CS(=O)O | 41 ± 1 | 7 ± 1 |  |
| CS(=O)(=O)C12CCC(=C=CO1)O2 | 60 ± 1 | 42 ± 1 |  |
| C#CC(=O)CCC(=O)S(=C)(=O)O | 64 ± 1 | 44 ± 1 | [1,3] hydrogen shift |
| C=C1C(=O)C1CC(=O)S(C)(=O)=O | 78 ± 2 | 18 ± 1 |  |

* * *

Reactions of NCC(=O)CCC(=O)C1CCC1

| product | barrier (kcal/mol) | reaction energy (kcal/mol) | kind |
|---|---|---|---|
| O=C(CCC1(O)CN1)C1CCC1 | 63 ± 1 | 22 ± 1 |  |
| C1CCC1.NCC(=O)CC=C=O | 92 ± 1 | 33 ± 1 |  |
| C=N.O=CCCC(=O)C1CCC1 | 98 ± 2 | 27 ± 1 |  |

* * *

Reactions of COC(=O)CCC(=O)CO

| product | barrier (kcal/mol) | reaction energy (kcal/mol) | kind |
|---|---|---|---|
| COC1(O)CC=C(CO)O1 | 49 ± 1 | 23 ± 1 |  |
| COC(=O)CC/C(O)=C\O | 74 ± 1 | 16 ± 1 | [1,3] hydrogen shift |
| CO/C(O)=C\CC(=O)CO | 76 ± 1 | 29 ± 1 | [1,3] hydrogen shift |
| CO.O=C=CCC(=O)CO | 79 ± 1 | 46 ± 1 | loss of methanol |
| CO/C(O)=C/CC(=O)CO | 79 ± 1 | 26 ± 1 | [1,3] hydrogen shift |
| C.O=C1CCC(=O)C(O)O1 | 92 ± 1 | 6 ± 1 | loss of methane |